Easiest reactions found, calculated (gas phase, electronic energies; reactants and products apart; closed-shell steps only)

**[BH3-]C(S)C=[N+](C)C**

| product | barrier (kcal/mol) | reaction energy (kcal/mol) | kind |
|---|---|---|---|
| CN(C)CC1[BH2-][SH+]1 | 5.6 ± 0.5 | -17.1 ± 0.5 |  |
| BC(CS)N(C)C | 16.6 ± 0.5 | -0.6 ± 0.5 |  |
| B/C(S)=C\N(C)C.[H][H] | 32.6 ± 0.5 | 12.9 ± 0.5 | loss of hydrogen |

**C=C(S)C(=O)ON(C)C=N**

| product | barrier (kcal/mol) | reaction energy (kcal/mol) | kind |
|---|---|---|---|
| C=C(S)C(=O)O.C=NC=N | 41.0 ± 0.7 | -19.1 ± 0.7 |  |
| C=C(S)C(=O)O.CN=C=N | 53.8 ± 0.8 | -26.1 ± 0.7 |  |
| CN(C=N)OC1(O)CC1=S | 55.5 ± 0.7 | 40.5 ± 0.7 |  |
| C=C(S)C(=O)ON/C=N/C | 55.8 ± 2.1 | 2.0 ± 0.7 | [3,3] sigmatropic shift |

**C=C1CC(SC(C)=S)O1**

| product | barrier (kcal/mol) | reaction energy (kcal/mol) | kind |
|---|---|---|---|
| C=C([O-])C/C=[S+]/C(C)=S | 45.8 ± 2.1 | 38.3 ± 2.1 | ring opening |
| C=C([O-])C/C=[S+]\C(C)=S | 47.0 ± 2.1 | 38.2 ± 2.1 | ring opening |
| C=C1C=CO1.CC(=S)S | 49.9 ± 0.6 | 34.1 ± 0.6 |  |
| CC12CC(=O)C[CH-][S+]1S2 | 51.7 ± 0.7 | -4.2 ± 0.6 |  |
| C=C(CC=S)OC(C)=S | 57.1 ± 0.7 | -3.6 ± 0.6 |  |
| C=C1CC(SC(=C)S)O1 | 60.6 ± 0.6 | 10.8 ± 0.6 | [1,3] hydrogen shift |
| C=C(CC(C)=S)OC=S | 61.7 ± 0.6 | -2.4 ± 0.6 |  |
| C=C=C.CC(=S)SC=O | 74.1 ± 0.7 | 22.9 ± 0.7 | retro-[2+2] cycloaddition |

**COC(Cl)(ON)OC(C)C**

| product | barrier (kcal/mol) | reaction energy (kcal/mol) | kind |
|---|---|---|---|
| C=CC.COC(=O)ON.Cl | 34.0 ± 0.7 | 10.1 ± 0.7 |  |
| CC(C)Cl.COC(=O)ON | 39.9 ± 0.7 | -11.6 ± 0.7 |  |
| CC(C)OC(=O)ON.CCl | 60.4 ± 0.7 | -13.3 ± 0.7 | loss of chloromethane |
| CC(C)ON.COC(=O)Cl | 63.6 ± 0.7 | 0.4 ± 0.7 |  |

**CCNC1COCS1**

| product | barrier (kcal/mol) | reaction energy (kcal/mol) | kind |
|---|---|---|---|
| CC/N=C/COCS | 38.5 ± 0.6 | 14.2 ± 0.6 |  |
| CCN/C=C/OCS | 54.9 ± 0.6 | 20.3 ± 0.6 |  |
| C=C.NC1COCS1 | 75.4 ± 0.6 | 21.6 ± 0.6 | loss of ethylene |
| C=C(NCC)SCO | 85.0 ± 0.6 | 5.7 ± 0.6 |  |
| [CH]SC(CO)NCC | 85.9 ± 0.6 | 58.5 ± 0.6 |  |
| CC/N=C/SCOC | 110.2 ± 0.6 | 12.8 ± 0.6 |  |

**C#CC(S)N=N.CC1COBS1**

| product | barrier (kcal/mol) | reaction energy (kcal/mol) | kind |
|---|---|---|---|
| C#C[C@@H](S)/N=N\[C@@H](C)COBS | 63.7 ± 0.8 | 4.5 ± 0.8 |  |
| C#C[C@@H](S)/N=N\C[C@H](C)SBO | 69.5 ± 0.9 | -4.5 ± 0.8 |  |